Calculated reactions (electronic energies, gas phase; reactants and products apart; closed-shell steps only)

C(C=[CH2:3])=[CH2:2].CSC(=O)CP(C)[CH3:1]>>CSC(=O)CP(C)[CH2:1][CH2:2]/C=C\[CH3:3]
broken C1–H4; formed C1–C2, H4–C3
barrier 54 ± 2 kcal/mol, reaction energy -19 ± 1 kcal/mol

C=[CH:4]C=[CH2:3].CS[C:1](CP(C)C)=[O:2]>>C=[C:4]=C[CH2:3][O:2][CH:1](CP(C)C)SC
broken C4–H5; formed C1–H5, O2–C3
barrier 67 ± 1 kcal/mol, reaction energy +25 ± 1 kcal/mol

C#CCCC(=[O:1])[O:2][O:3][CH3:4]>>C#CCCC([OH:1])=[O:2].[O:3]=[CH2:4]
broken O2–O3, C4–H5; formed O1–H5
barrier 37 ± 1 kcal/mol, reaction energy -50 ± 1 kcal/mol

COO[C:1](C[CH2:3]C#[CH:4])=[O:2]>>COO[C:1]1([OH:2])C[CH:3]=C=[CH:4]1
broken C3–H5; formed C1–C4, O2–H5
barrier 88 ± 1 kcal/mol, reaction energy +52 ± 1 kcal/mol

C[C@H]([NH2:1])[C@H:2](C)CS>>CC([NH3+:1])[C-:2](C)CS
broken C2–H3; formed N1–H3
barrier 68 ± 1 kcal/mol, reaction energy +65 ± 1 kcal/mol

C[C@H:1]([NH2:2])[C@H:3](C)CS>>C/[CH:1]=[C:3](\C)CS.[NH3:2]
broken C1–N2, C3–H4; formed N2–H4
barrier 71 ± 1 kcal/mol, reaction energy +13 ± 1 kcal/mol

C[C@H](CS)[C@H:2]([CH3:1])[NH2:3]>>CC(CS)[CH:2]=[CH2:1].[NH3:3]
broken C1–H4, C2–N3; formed N3–H4
barrier 71 ± 1 kcal/mol, reaction energy +15 ± 1 kcal/mol

C[C@@H](CS)[C@@H:2]([CH3:1])[NH2:3]>>CC(CS)[CH:2]=[NH:3].[CH4:1]
broken C1–C2, N3–H4; formed C1–H4
barrier 86 ± 2 kcal/mol, reaction energy +14 ± 1 kcal/mol

C[C@@H:1]([NH2:2])[C@@H:3](C)CS>>C[CH2:3]CS.C[CH:1]=[NH:2]
broken C1–C3, N2–H4; formed C3–H4
barrier 103 ± 1 kcal/mol, reaction energy +18 ± 1 kcal/mol

C[C@H](CS)[C@H:2]([CH3:1])[NH2:3]>>CC(CS)[CH2:2][CH2:1][NH2:3]
broken C1–H4, C2–N3; formed C1–N3, C2–H4
barrier 119 ± 1 kcal/mol, reaction energy +2 ± 1 kcal/mol

CSC([CH2:1]N)=[O:2].[CH:3]#[N:4]>>CS/C(=[CH:1]\N)[O:2][CH:3]=[NH:4]
broken C1–H5; formed O2–C3, H5–N4
barrier 44 ± 1 kcal/mol, reaction energy +7 ± 1 kcal/mol

CSC([CH2:1]N)=[O:2].[CH:3]#[N:4]>>CS/C(=[CH:1]/N)[O:2][CH:3]=[NH:4]
broken C1–H5; formed O2–C3, H5–N4
barrier 44 ± 1 kcal/mol, reaction energy +6 ± 1 kcal/mol

CSC(=O)C[NH2:1].[CH:2]#[N:3]>>CSC(=O)C[NH:1][CH:2]=[NH:3]
broken N1–H4; formed N1–C2, H4–N3
barrier 53 ± 1 kcal/mol, reaction energy -17 ± 1 kcal/mol

NCC(=[O:1])[S:2][CH3:3].[CH:4]#[N:5]>>NCC([O:1]/[CH:4]=[N:5]\[CH3:3])=[S:2]
broken S2–C3; formed O1–C4, C3–N5
barrier 86 ± 1 kcal/mol, reaction energy +8 ± 1 kcal/mol